Isomers by computed energy, kcal/mol (electronic energies, gas phase; best shapes found; machine-learned potential, ±0.6 kcal/mol)

CC1CSC(C)(C)O1  0.0
CC(=O)CC(C)CS  0.6
C=C(C)OC(C)CS  17.7

---

C/C=C1\OC(=N)CC1C  0.0
CC=C=CCCC(N)=O  13.1
C=C/C(=C/C)OC(=C)N  28.9